Calculated start, saddle point and product (gas phase, no zero-point energy; ±2 kJ/mol)

O=C1S[C@@H]2C[C@H]12 → O=C=CCC=S

10
reactant, positions in Å
O 1.55 0.48 2.08
C 0.94 0.50 1.06
S 0.35 1.88 0.03
C -0.07 0.40 -0.92
C -1.04 -0.44 -0.17
C 0.45 -0.56 0.13
H 0.11 0.33 -1.98
H -1.68 0.03 0.56
H -1.45 -1.30 -0.68
H 0.97 -1.50 -0.03

10
transition state, 120 kJ/mol above the reactant
O 2.00 0.51 1.65
C 1.04 0.24 1.05
S 0.12 2.05 -0.03
C -0.17 0.64 -0.91
C -0.99 -0.37 -0.25
C 0.30 -0.75 0.43
H 0.28 0.43 -1.87
H -1.78 0.00 0.40
H -1.32 -1.18 -0.89
H 0.67 -1.77 0.49

10
product, +32 kJ/mol relative to the reactant
O 2.11 0.15 1.76
C 1.27 -0.39 1.17
S -0.44 2.49 -0.57
C -0.23 0.94 -0.94
C -0.80 -0.22 -0.18
C 0.31 -0.99 0.49
H 0.41 0.66 -1.78
H -1.55 0.14 0.53
H -1.29 -0.90 -0.88
H 0.36 -2.07 0.46

Bond lengths, start to saddle to product (Å; atoms in order): C2–S3 1.82, 2.30, 3.78; C4–C6 1.51, 1.99, 2.47


OC[C@H]1[C@H](P)P1F → OCC(C=P)PF

14
reactant, positions in Å
O -1.39 -1.92 -1.25
C -1.01 -1.27 -0.05
C -0.39 0.08 -0.30
C 0.50 0.69 0.76
P 0.22 2.45 1.17
P 1.39 0.21 -0.75
F 1.87 -1.29 -0.38
H -0.59 -2.15 -1.72
H -1.93 -1.14 0.52
H -0.33 -1.89 0.54
H -1.03 0.77 -0.84
H 0.69 0.05 1.62
H 1.57 2.82 1.42
H 0.25 2.93 -0.16

14
transition state, 143 kJ/mol above the reactant
O -1.20 -1.92 -1.11
C -0.84 -1.33 0.12
C -0.49 0.14 -0.03
C 0.14 0.82 1.12
P 0.22 2.52 0.80
P 1.27 0.40 -0.61
F 1.41 -0.89 -1.64
H -0.42 -1.90 -1.67
H -1.71 -1.42 0.77
H -0.01 -1.86 0.60
H -1.27 0.71 -0.54
H 0.52 0.29 1.98
H 1.35 2.85 1.59
H 0.86 1.96 -0.77

14
product, +28 kJ/mol relative to the reactant
O -1.17 -1.97 -0.86
C -0.66 -1.26 0.25
C -0.20 0.16 -0.11
C 0.10 0.97 1.11
P -0.15 2.63 1.16
P 1.43 0.14 -0.97
F 1.06 -0.71 -2.30
H -0.50 -1.98 -1.55
H -1.48 -1.19 0.96
H 0.16 -1.80 0.74
H -0.95 0.64 -0.73
H 0.55 0.44 1.94
H 0.37 2.84 2.47
H 1.28 1.43 -1.53

Changing bonds at start, saddle and product (Å; atoms numbered as listed): C4–P6 1.83, 2.11, 2.61; P5–H14 1.41, 1.79, 3.27; P6–H14 3.01, 1.61, 1.41


C=C(C)C#CCC#N → CC(C)=C=C=CC#N ([1,5] hydrogen shift)

15
reactant, positions in Å
C -0.22 -0.25 0.13
C -0.63 -0.73 -0.89
C -1.13 -1.33 -2.13
C 0.29 0.38 1.31
C 1.04 1.67 1.10
C 0.10 -0.16 2.52
C -0.54 -0.70 -3.32
N -0.09 -0.20 -4.26
H -0.90 -2.40 -2.16
H -2.21 -1.23 -2.19
H 0.41 2.40 0.60
H 1.37 2.08 2.05
H 1.91 1.50 0.46
H -0.45 -1.09 2.64
H 0.49 0.32 3.41

15
transition state, 281 kJ/mol above the reactant
C -1.08 1.03 -0.27
C -1.21 0.22 -1.20
C -0.83 -1.10 -1.46
C -0.18 0.81 0.78
C 0.93 1.76 1.07
C -0.18 -0.53 1.21
C -0.07 -1.43 -2.64
N 0.59 -1.71 -3.55
H -0.11 -1.08 -0.14
H -1.53 -1.88 -1.18
H 0.53 2.69 1.47
H 1.64 1.34 1.78
H 1.46 2.02 0.14
H -1.13 -1.03 1.36
H 0.61 -0.85 1.88

15
product, +16 kJ/mol relative to the reactant
C -0.17 -0.25 -0.27
C -0.43 -0.79 -1.38
C -0.72 -1.37 -2.54
C 0.11 0.31 0.89
C 0.78 1.65 0.97
C -0.25 -0.36 2.18
C -0.40 -0.76 -3.79
N -0.16 -0.28 -4.82
H -0.72 -1.32 2.02
H -1.20 -2.34 -2.58
H 0.16 2.35 1.54
H 1.73 1.55 1.50
H 0.97 2.07 -0.01
H -0.93 0.28 2.76
H 0.65 -0.49 2.79

Bond lengths, start to saddle to product (Å; atoms in order): C3–H9 1.09, 1.50, 4.57; C6–H9 5.28, 1.46, 1.09